Calculated relative energies of isomers, kcal/mol (gas phase, no zero-point energy; best shapes found; from a machine-learned potential)

C1=CC2C=Cc3ccccc3C2=C1 < C#CCc1cccc2ccccc12 < C#C[C@@H]1[C@H]2C=Cc3ccccc3[C@@H]12
0.0, 12.3 ± 0.6, 37.1 ± 0.6

---

CC1(O)CCOC(=S)C1 < C=CC(C)(O)CC(=O)S < CC1=CC(O)(S)OCC1 < CC1(O)C=C(S)OCC1 < CCO/C(S)=C\C(C)=O < C[C@@]12CCO[C@@](S)(C1)O2 < C=CC(C)(O)/C=C(\O)S < CC(O)(C=C=S)CCO
0.0, 4.5 ± 0.6, 5.0 ± 0.6, 6.7 ± 0.6, 16.1 ± 0.6, 18.4 ± 0.6, 24.4 ± 0.6, 25.6 ± 0.6

---

CNC(O)C(C)=N < CC(=N)C(C)NO < C[C@@H]1NO[C@@]1(C)N < C[C@@H]1N(O)[C@@]1(C)N
0.0, 26.9 ± 0.5, 33.1 ± 0.5, 39.3 ± 0.5

---

C=C1CC(=S)CPC=C=C1C < C=C=C(C)C1=CPCC(=C)S1 < C=C=C(C)C(=S)/C=P\CC=C
0.0, 2.8 ± 0.8, 19.9 ± 0.8

---

CC1(C#N)CCCO1 < C/C(C#N)=C/CCO < C=CCC(C)(O)C#N < C=C(C#N)CCCO < CC(=C=N)CCC=O
0.0, 7.0 ± 0.6, 8.7 ± 0.6, 10.6 ± 0.6, 25.0 ± 0.6

---

C=C(C)C(O)(F)F < CC1(C)OC1(F)F < C[C@@]1(F)C[C@]1(O)F
0.0, 14.8 ± 0.5, 26.1 ± 0.5

---

CC(=O)c1cccc2ccccc12 < O=CCc1cccc2ccccc12 < O=C/C=C1\CC=Cc2ccccc21 < c1ccc2c(C3CO3)cccc2c1
0.0, 6.3 ± 0.5, 24.7 ± 0.5, 27.6 ± 0.5

---

CC(C)C(Cl)CC(N)=O < CC(C)CC(Cl)C(N)=O < CC(C)CC(Cl)C(=N)O < CC(C)C/C(Cl)=C(/N)O
0.0, 3.2 ± 0.6, 13.7 ± 0.6, 23.9 ± 0.6

---

C[C@@H]1C[C@@](C)(O)CO1 < CC(=O)COC(C)C < C=C(O)COC(C)C
0.0, 5.9 ± 0.3, 15.9 ± 0.3

---

C[C@@H]1CCC[C@@]1(C)C=O < C[C@@H]1[C@H](C)CC[C@H]1C=O < C[C@@H]1CC[C@H]2[C@@H](O)[C@@]12C < C=C1[C@@H](CCCC)[C@H]1O
0.0, 1.7 ± 0.4, 18.1 ± 0.4, 48.6 ± 0.4